Addition, calculated (gas phase, no zero-point energy; relative to the pair in contact; closed-shell steps only)

barrier, reaction energy in kcal/mol
- C=N.C=[NH+]C[SiH3] → C=[NH+]C[SiH2]NC: 40.0 ± 0.4, -34.9 ± 0.4
- C=[N+]([O-])[O-].CSC(=O)CS(C)(=O)=O → CSC([O-])(C[N+](=O)[O-])CS(C)(=O)=O: 6.5 ± 0.9, -6.9 ± 0.9
- C=O.[SH-] → OC[S-]: 22.3 ± 0.2, -9.2 ± 0.2
- C=N.C=[NH+]C[SiH3] → NCC/[NH+]=C/[SiH3]: 29.6 ± 0.4, -22.2 ± 0.4
- C[O+]=C1C=CC(=C(C)C)C=C1.O → COC1(O)C=CC(=C(C)C)[CH+]C1: 66.0 ± 0.5, +34.7 ± 0.5